Computed reactions and their energies (gas phase, no zero-point energy; products apart; closed-shell steps only; machine-learned potential, ±3 kJ/mol)

From C=CC(C)C(=O)P(C)F
  C=C/C(C)=C\OP(C)F   energy change -48 kJ/mol
  C=CC(C)C(=O)P=C.F   energy change 174 kJ/mol  (loss of hydrogen fluoride)
  C#C.C/C=C(\O)P(C)F   energy change 186 kJ/mol  (loss of acetylene)
  C=C/C(C)=C(\O)P(C)F   energy change 10 kJ/mol  ([1,3] hydrogen shift)
  C=C1[C@H](C)[C@@]1(O)P(C)F   energy change 111 kJ/mol
From C=C(C)C(O)(Cl)CCC
  C=C(C)C(=O)CCC.Cl   energy change 23 kJ/mol  (loss of hydrogen chloride)
  C=C(C)/C(O)=C\CC.Cl   energy change 84 kJ/mol  (loss of hydrogen chloride)
  C=CC.CC(C)=C(O)Cl   energy change 107 kJ/mol  (loss of propene)